Ring opening, calculated barrier (gas phase, no zero-point energy; from a machine-learned potential, ±0.5 kcal/mol)

(barrier; kcal/mol)
- C=C1N2CNC12S → C=C1[N-]C[NH+]=C1S: 4.3
- N=C=C1OCN=C1Br → C=N/C(Br)=C(\[O-])C#[NH+]: 36.1
- CC1(O)C=C(OC=O)O1 → C/C(O)=C/C(=O)OC=O: 12.6
- NC1(Cl)C=C(Cl)O1 → N/C(Cl)=C/C(=O)Cl: 5.0
- OCC1=C2COC2O1 → O=C(CO)C1=COC1: 4.9
- C[C@@H](N)[C@@]1(CCl)NCS1 → CC(N)/C(CCl)=[NH+]/C[S-]: 39.5